Computed reactions, easiest found (gas phase, no zero-point energy; products apart)

# NC1(S)C=CCC1=O
- [NH3+]C1([S-])C=CCC1=O: energy change +0.81 ± 0.02 eV; barrier 1.32 ± 0.02 eV  ([1,3] hydrogen shift)
- N[C@@]12C=CC[C@]1(O)S2: energy change +0.38 ± 0.02 eV; barrier 1.51 ± 0.02 eV
- NC1=CC=CC1=O.S: energy change +0.75 ± 0.02 eV; barrier 1.69 ± 0.02 eV  (loss of hydrogen sulfide)
- N=C1C=CCC1=O.S: energy change +0.59 ± 0.03 eV; barrier 1.70 ± 0.02 eV  (loss of hydrogen sulfide)
- [NH3+]C1(S)C=CC=C1[O-]: energy change +1.31 ± 0.02 eV; barrier 2.12 ± 0.02 eV  ([1,4] hydrogen shift)
- O=C1CC[C@@H]2N[C@]12S: energy change +0.47 ± 0.02 eV; barrier 3.57 ± 0.02 eV


# CC/C(CN)=C(/F)CCl
- C=C(F)/C(=C/C)CN.Cl: energy change +0.61 ± 0.03 eV; barrier 2.04 ± 0.03 eV  (loss of hydrogen chloride)
- C=C(F)/C(=C\C)CN.Cl: energy change +0.68 ± 0.03 eV; barrier 2.12 ± 0.03 eV  (loss of hydrogen chloride)
- C=C(F)/C(=C/N)CC.Cl: energy change +0.28 ± 0.03 eV; barrier 2.29 ± 0.03 eV  (loss of hydrogen chloride)
- C=C(F)/C(=C\N)CC.Cl: energy change +0.32 ± 0.03 eV; barrier 2.36 ± 0.03 eV  (loss of hydrogen chloride)
- CCC(=C=CCl)CN.F: energy change +1.09 ± 0.03 eV; barrier 3.14 ± 0.03 eV  (loss of hydrogen fluoride)
- C.C=C(CN)/C(F)=C/Cl: energy change +0.84 ± 0.03 eV; barrier 3.67 ± 0.03 eV  (loss of methane)


# C[C@@]1(N)N=C[C@@H](O)O1
- CC(=N)/N=C\C(O)O: energy change +0.45 ± 0.02 eV; barrier 1.71 ± 0.02 eV
- C/C(N)=N\C(O)C=O: energy change +0.11 ± 0.02 eV; barrier 1.83 ± 0.02 eV
- C=C(N)/N=C\C(O)O: energy change +0.85 ± 0.03 eV; barrier 1.97 ± 0.03 eV
- CC(N)(O)/N=C\C=O: energy change +0.61 ± 0.02 eV; barrier 2.06 ± 0.03 eV
- Cc1ncc(O)o1.N: energy change +0.18 ± 0.02 eV; barrier 2.46 ± 0.03 eV  (loss of ammonia)
- CC(=N)OC(O)C=N: energy change +0.44 ± 0.02 eV; barrier 2.92 ± 0.03 eV
- C[C@@]1(N)N[C@H]2O[C@H]2O1: energy change +0.83 ± 0.02 eV; barrier 3.22 ± 0.03 eV


# COC/C=C1\CC=C1F
- C=CC(F)=C=CCOC: energy change +0.29 ± 0.03 eV; barrier 1.84 ± 0.03 eV  (ring opening)
- C=CC1CC=C1F.C=O: energy change +0.45 ± 0.03 eV; barrier 2.20 ± 0.03 eV  (loss of formaldehyde)


# C[C@@]1(N)[C@@H]2ON1[C@H]2F
- C/C(N)=N\C(F)C=O: energy change -3.77 ± 0.02 eV; barrier 0.84 ± 0.10 eV
- CC(N)(C=O)/N=C/F: energy change -3.56 ± 0.02 eV; barrier 1.73 ± 0.09 eV


# C/C(=C\C(C)C)C(O)Br
- Br.C/C(C=O)=C\C(C)C: energy change +0.31 ± 0.03 eV; barrier 1.20 ± 0.03 eV  (loss of hydrogen bromide)
- CC(C)C[C@@]1(C)O[C@@H]1Br: energy change +0.45 ± 0.03 eV; barrier 2.84 ± 0.03 eV
- CC(C)=C/C(C)=C/Br.O: energy change +0.57 ± 0.03 eV; barrier 3.93 ± 0.03 eV  (loss of water)